Computed reactant, transition state and product (electronic energies, gas phase; ±0.6 kcal/mol)

C=C/C(CCl)=N/C#N → N#CN1CC=C1CCl (ring closure (ring of 4))

Reactant (Å):
C 1.51 -1.39 1.17
C 0.28 -0.99 0.87
C -0.01 0.04 -0.13
C -1.45 0.35 -0.40
Cl -2.21 0.97 1.09
N 0.97 0.62 -0.74
C 0.72 1.56 -1.65
N 0.59 2.39 -2.46
H 2.37 -0.95 0.69
H 1.68 -2.17 1.90
H -0.58 -1.43 1.36
H -1.56 1.11 -1.17
H -1.98 -0.55 -0.68

Transition state (Å), 45 kcal/mol above it:
C 1.54 -0.85 0.93
C 0.13 -0.79 1.17
C -0.32 -0.20 0.03
C -1.59 0.47 -0.35
Cl -2.72 0.51 1.02
N 0.73 -0.33 -0.87
C 0.97 0.69 -1.72
N 1.23 1.50 -2.51
H 2.10 0.08 0.83
H 2.14 -1.72 1.14
H -0.42 -1.25 1.98
H -1.39 1.50 -0.65
H -2.08 -0.04 -1.17

Product (Å), at 18 kcal/mol:
C 1.48 -0.73 0.57
C 0.13 -0.61 1.25
C -0.42 -0.16 0.12
C -1.72 0.32 -0.40
Cl -2.92 0.34 0.91
N 0.77 -0.30 -0.69
C 1.23 0.73 -1.42
N 1.61 1.60 -2.10
H 2.23 -0.01 0.88
H 1.90 -1.73 0.47
H -0.24 -0.86 2.22
H -1.64 1.33 -0.80
H -2.09 -0.34 -1.18

Changing bonds at start, saddle and product (Å; atoms numbered as listed): C1–N6 2.82, 2.03, 1.51


CNC1(C#N)CO1 → C/N=C(\C#N)CO

Reactant (Å):
C 1.62 0.64 -0.59
N 0.20 0.85 -0.32
C -0.45 -0.24 0.27
C 0.05 -0.57 1.59
N 0.46 -0.84 2.64
O -0.76 -1.41 -0.52
C -1.83 -0.59 -0.06
H 2.03 1.54 -1.03
H 1.80 -0.21 -1.26
H 2.14 0.46 0.35
H -0.29 1.14 -1.15
H -2.33 -0.01 -0.82
H -2.46 -1.03 0.70

Transition state (Å), 32 kcal/mol above it:
C 1.75 0.66 -0.45
N 0.32 0.44 -0.54
C -0.45 -0.13 0.32
C 0.07 -0.47 1.61
N 0.43 -0.72 2.69
O -1.52 -1.24 -1.27
C -1.84 -0.57 -0.16
H 1.98 1.65 -0.84
H 2.27 -0.09 -1.04
H 2.06 0.60 0.58
H -0.13 0.43 -1.46
H -2.46 0.35 -0.28
H -2.29 -1.15 0.66

Product (Å), at -18 kcal/mol:
C 1.92 0.49 -0.30
N 0.55 0.19 -0.66
C -0.31 -0.13 0.22
C -0.01 -0.23 1.64
N 0.20 -0.31 2.78
O -1.89 -0.30 -1.57
C -1.72 -0.43 -0.19
H 2.15 1.49 -0.65
H 2.57 -0.21 -0.83
H 2.11 0.42 0.78
H -1.03 -0.05 -1.92
H -2.39 0.25 0.35
H -1.96 -1.44 0.14

Bond lengths, start to saddle to product (Å; atoms in order): N2–H11 1.01, 1.02, 2.03; C3–O6 1.44, 2.21, 2.40; O6–H11 2.67, 2.17, 0.97


C=C(C)C(=O)[C@]12N[C@H]1O2 → C=C(C)C(=O)C(=N)C=O

Reactant (Å):
C -0.52 -0.36 -1.57
C 0.27 -0.85 -0.62
C 1.22 -1.99 -0.84
C 0.28 -0.31 0.77
O 0.98 -0.79 1.63
C -0.57 0.85 1.13
N -1.54 1.75 0.48
C -0.42 2.23 1.27
O -0.63 1.46 2.45
H -1.20 0.47 -1.39
H -0.50 -0.78 -2.57
H 1.02 -2.80 -0.15
H 2.25 -1.67 -0.66
H 1.14 -2.35 -1.86
H -2.38 1.77 1.06
H 0.33 2.98 1.11

Transition state (Å), 6 kcal/mol above it:
C -0.53 -0.41 -1.62
C 0.26 -0.89 -0.65
C 1.07 -2.15 -0.79
C 0.43 -0.19 0.65
O 1.19 -0.59 1.50
C -0.33 1.06 0.86
N -1.38 1.85 0.45
C -0.37 2.32 1.49
O -0.59 1.60 2.58
H -1.09 0.51 -1.50
H -0.63 -0.94 -2.55
H 0.80 -2.86 -0.01
H 2.13 -1.94 -0.66
H 0.90 -2.60 -1.76
H -2.28 1.58 0.85
H 0.15 3.25 1.38

Product (Å), at -63 kcal/mol:
C 0.23 -0.02 -1.64
C 0.29 -0.78 -0.54
C 0.87 -2.16 -0.51
C -0.21 -0.26 0.75
O -0.16 -0.91 1.78
C -0.82 1.12 0.82
N -2.00 1.43 0.43
C -0.02 2.22 1.46
O 1.14 2.09 1.74
H -0.19 0.98 -1.62
H 0.60 -0.38 -2.59
H 0.13 -2.87 -0.14
H 1.71 -2.20 0.18
H 1.20 -2.46 -1.50
H -2.46 0.64 -0.02
H -0.58 3.15 1.62

Changing bonds at start, saddle and product (Å; atoms numbered as listed): C6–O9 1.46, 1.82, 2.38; N7–C8 1.45, 1.53, 2.36